Addition: 6 computed examples (gas phase, electronic energies; relative to separate molecules; machine-learned potential, ±0.8 kcal/mol)

barrier, reaction energy in kcal/mol
C1=C2CCNC12.FC1CC=C1S | F[C@@H]1C=C[C@]1(S)[C@]12CCN[C@H]1C2 | 12.7 | -62.1
CC1=C([SiH3])P1.N/C=C\NO | C[C@@H]1P[C@@]1([SiH3])[C@@H](N)/C=N/O | 18.8 | -44.2
CN(O)C1NS1.N/N=C/O | CN(O)[C@@H]1SN1[C@@H](O)NN | 34.3 | -12.1
C/C(C=N)=C/N.O=C1CC=C1Br | C=C(C=N)[C@@H](N)[C@]1(O)CC=C1Br | 41.3 | +1.1
CC(=S)/N=C/Cl.NNC1=NC1 | CC(S)(/N=C/Cl)NNC1=NC1 | 25.4 | -11.7
CN=C=S.[CH2-][S+](C)C | C/N=C(/[S-])C[S+](C)C | 5.2 | -17.6